Reactions found by calculation (gas phase, electronic energies; products apart; from a machine-learned potential)

CS[C:1](C(C)(F)[CH2:3]N=[O:4])=[O:2]>>CS[C@@:1]1([OH:2])[C@@](C)(F)[CH:3]=N[O:4]1
broken C3–H5; formed C1–O4, O2–H5
activation energy 1.71 ± 0.03 eV, reaction energy -0.38 ± 0.03 eV

CSC(=O)[C:1](F)([CH3:2])[CH2:3]N=[O:4]>>CSC(=O)[C:1](F)=[CH2:2].N(=[CH2:3])[OH:4]
broken C1–C3, C2–H5; formed O4–H5
activation energy 2.28 ± 0.03 eV, reaction energy +0.59 ± 0.03 eV

CSC(=O)C(C)(F)[CH2:1]N=[O:2]>>CSC(=O)C(C)(F)/[CH:1]=N/[OH:2]
broken C1–H3; formed O2–H3
activation energy 2.62 ± 0.03 eV, reaction energy -0.59 ± 0.03 eV

CSC(=O)[C:1](CN=O)([CH3:2])[F:3]>>CSC(=O)[C:1](CN=O)=[CH2:2].[FH:3]
broken C1–F3, C2–H4; formed F3–H4
activation energy 2.79 ± 0.03 eV, reaction energy +0.63 ± 0.03 eV

CSC(=O)[C:1](C)([F:2])[CH2:3][N:4]=O>>CSC(=O)[C:1](C)([CH2:3][F:2])[N:4]=O
broken C1–F2, C3–N4; formed C1–N4, F2–C3
activation energy 2.94 ± 0.09 eV, reaction energy +0.16 ± 0.03 eV